Isomers by computed energy, kJ/mol (gas phase, electronic energies; best shapes found)

| isomer | energy |
|---|---|
| C[Si@@]1(O)C=COC[C@@H]1O | 0 |
| C#COC[C@H](O)[Si@H](C)O | 221 ± 3 |
| C[Si@H](O)[C@@H]1CO[C]CO1 | 275 ± 3 |

---

| isomer | energy |
|---|---|
| C[C@H]1[BH2-]O[C@@H](C(N)=O)C1=[NH2+] | 0 |
| CC1[BH2-][OH+]C(C(N)=O)=C1N | 47 ± 3 |
| CC1[BH2-][OH+]/C(=C(\N)O)C1=N | 108 ± 3 |
| CC[BH2-][OH+]/C(C#N)=C(\N)O | 189 ± 3 |

---

| isomer | energy |
|---|---|
| CNC(=O)P | 0 |
| C/N=C(/O)P | 54 ± 1 |
| CNC(O)=P | 54 ± 2 |
| COC(=N)P | 70 ± 1 |
| CNC1OP1 | 95 ± 1 |

---

| isomer | energy |
|---|---|
| C=C1CON2C(C)=CC12C | 0 |
| C=C=CC1(C)NOCC1=C | 27 ± 3 |
| C#C[C@H]1[C@@]2(C)CON[C@@]12C | 48 ± 3 |

---

| isomer | energy |
|---|---|
| CC(F)(Br)/C=C/ON | 0 |
| C=C(F)C(Br)CON | 25 ± 2 |
| NOC/C=C(\F)CBr | 26 ± 2 |
| NOC[C@H]1C[C@]1(F)Br | 75 ± 2 |

---

| isomer | energy |
|---|---|
| CNC(N)(S)C(C)=O | 0 |
| C/N=C(\N)C(C)OS | 76 ± 2 |
| CN/C(N)=C(\C)OS | 128 ± 2 |